Calculated relative energies of isomers, kcal/mol (gas phase, no zero-point energy; best shapes found; from a machine-learned potential, ±0.6 kcal/mol)

CCC(=O)C(C)C(N)=O  0.0
CCC(=O)C(C)C(=N)O  13.5
CCC(=O)/C(C)=C(\N)O  13.9
CC[C@@]1(O)NC(=O)[C@@H]1C  14.2

CC1=CN=C(C)C2(NN2)N1  0.0
CC1=N[C@@H]2N[C@]2(C)C12NN2  17.8
CC(=N)C1N=C(C)C12NN2  23.5
CC(=N)/C=N\C(C)=C1NN1  36.0
CC(=N)/C=N\C(C)=C1\[N-][NH2+]1  51.7

C#CCCC/C(F)=N/C  0.0
C#CCCCC(=N)CF  3.7
C#CCCCC1(F)CN1  15.9

OCCONC1=NCCC1  0.0
OCCONC1=CCCN1  14.9
CCCN=C=NOCCO  27.5
OCCON[C@@]12C[C@@H]1CN2  48.5

CCC/C(CC(C)F)=N\C  0.0
CCC/C(=N\C)C(C)CF  3.1
CCC/C(NC)=C(\C)CF  8.8

C=NCCC(N)CCO  0.0
CN1CCC(CCO)N1  6.8
CCN(C)/N=C/CCO  14.9
CCN(C)/N=C\CCO  19.7

C=C(C)C(N)(O)C(C)=S  0.0
C=C(C)C(O)(S)C(C)=N  1.1
C=C(S)NC(O)=C(C)C  6.0
C=C(C)C(N)(O)C(=C)S  6.2
C=C(C)[C@@]1(O)N[C@]1(C)S  16.3
C=C(C)C(=O)N[C-](C)[SH2+]  47.1

C=C(C)/C=N/C(=C)CC(=O)O  0.0
C=C(CC=O)NC(=O)C(=C)C  2.9
C=C1CC(O)OC(C(=C)C)=N1  4.1
C=C(CC=O)/N=C(\O)C(=C)C  11.1

CNC(C)(CC#N)OC  0.0
COC1(C)CC(=N)N1C  6.6
CNC(C)(C=C=N)OC  26.5

CO/C=C1/N=C(C)C1=O  0.0
C=C(N)C(=O)C#COC  13.2
COC#CC(=O)C(C)=N  13.2
CC(=N)C(O)=C=C1CO1  27.9
COC#CC1(O)N=C1C  43.5